Lowest calculated barriers found (electronic energies, gas phase; products apart; ±0.03 eV)

reaction, reaction energy, barrier (eV)
CC1=C(C)C(=O)OCN1 >> C=N/C(C)=C(/C)C(=O)O  0.47  2.13
CC1=C(C)C(=O)OCN1 >> C=O.CC(=N)C(C)=C=O  2.00  2.36
CC1=C(C)C(=O)OCN1 >> CC(=C=O)/C(C)=N\CO  1.49  2.88